Calculated start, saddle point and product (electronic energies, gas phase; machine-learned potential, ±1.5 kJ/mol)

C1CPNN1 → C1C[P-]N[NH2+]1 (hydrogen shift)

12
reactant, positions in Å
C -0.66 0.02 -0.73
C -0.39 -1.17 0.20
P 0.82 -0.48 1.45
N 0.85 1.08 0.70
N 0.55 0.84 -0.68
H -0.85 -0.29 -1.76
H -1.54 0.57 -0.37
H -1.30 -1.52 0.68
H 0.06 -2.00 -0.34
H 1.98 -0.97 0.81
H 0.13 1.65 1.14
H 0.42 1.74 -1.13

12
transition state, 199 kJ/mol above the reactant
C -0.48 -0.14 -0.76
C -0.47 -1.14 0.41
P 1.01 -0.62 1.47
N 0.73 1.08 0.93
N 0.67 0.76 -0.48
H -0.31 -0.60 -1.73
H -1.40 0.45 -0.79
H -1.41 -1.08 0.97
H -0.35 -2.17 0.07
H 1.52 -0.09 -0.25
H -0.18 1.45 1.21
H 0.75 1.58 -1.08

12
product, +169 kJ/mol relative to the reactant
C -0.38 -0.30 -0.78
C -0.56 -1.10 0.51
P 0.98 -0.74 1.53
N 0.82 0.96 0.98
N 0.65 0.79 -0.46
H 0.04 -0.90 -1.59
H -1.28 0.21 -1.12
H -1.48 -0.78 1.01
H -0.64 -2.16 0.28
H 1.56 0.45 -0.76
H -0.06 1.37 1.29
H 0.42 1.68 -0.92

Changing bonds at start, saddle and product (Å; atoms numbered as listed): P3-H10 1.41, 1.87, 2.64; N5-H10 2.75, 1.23, 1.02